Lowest calculated barriers found (gas phase, electronic energies; reactants and products apart; ±0.5 kcal/mol)

C=CO.N#CCN=C=N

| product | barrier (kcal/mol) | reaction energy (kcal/mol) |
|---|---|---|
| N#C/C=N/C(=N)CCO | 31 | -20 |

---

C=CCCN=C=N.Cl

| product | barrier (kcal/mol) | reaction energy (kcal/mol) |
|---|---|---|
| C=CCC/N=C(/N)Cl | 11 | -18 |
| C=CCCNC(=N)Cl | 15 | -19 |

---

CC1(C)[BH2-][OH+]1

| product | barrier (kcal/mol) | reaction energy (kcal/mol) |
|---|---|---|
| CC(C)BO | 21 | -48 |
| CC1(C)BO1.[H][H] | 37 | 9 |
| C.CC1=[O+][BH2-]1 | 71 | 13 |